Easiest reactions found, calculated (gas phase, electronic energies; reactants and products apart; closed-shell steps only)

CC[C@](F)(Br)C[C@H](C)O
  Br.C/C=C(\F)CC(C)O   activation energy 215 ± 3 kJ/mol   ΔE = 85 ± 3 kJ/mol
  Br.CC/C(F)=C/C(C)O   activation energy 218 ± 3 kJ/mol   ΔE = 90 ± 3 kJ/mol
  CC/C(Br)=C\C(C)O.F   activation energy 267 ± 3 kJ/mol   ΔE = 72 ± 3 kJ/mol
  C/C=C(/Br)CC(C)O.F   activation energy 283 ± 3 kJ/mol   ΔE = 68 ± 3 kJ/mol
  C/C=C/C(F)(Br)CC.O   activation energy 293 ± 3 kJ/mol   ΔE = 61 ± 3 kJ/mol
  C[C@H](O)C[C@@](C)(F)CBr   activation energy 312 ± 3 kJ/mol   ΔE = 2 ± 3 kJ/mol
  CC=O.CCC(C)(F)Br   activation energy 392 ± 3 kJ/mol   ΔE = 56 ± 3 kJ/mol

CC1=NOSC1.CNC(C)CBr
  C/C(C=S)=N/O.CNC(C)CBr   activation energy 163 ± 4 kJ/mol   ΔE = -5 ± 4 kJ/mol
  C[C@H](CBr)N(C)[C@@]1(C)CSON1   activation energy 200 ± 4 kJ/mol   ΔE = 6 ± 4 kJ/mol
  C[C@H](CBr)N(C)[C@]1(C)CSON1   activation energy 223 ± 4 kJ/mol   ΔE = -5 ± 4 kJ/mol

CC(=O)C1(C)CNO1
  C=N.CC(=O)C(C)=O   activation energy 153 ± 9 kJ/mol   ΔE = -123 ± 2 kJ/mol
  C=NO/C(C)=C(/C)O   activation energy 199 ± 2 kJ/mol   ΔE = -9 ± 2 kJ/mol
  C=C(O)C1(C)CNO1   activation energy 301 ± 2 kJ/mol   ΔE = 39 ± 2 kJ/mol
  CC(=O)C(C)(O)C=N   activation energy 383 ± 2 kJ/mol   ΔE = -211 ± 2 kJ/mol

CC1(OP)CC1
  CC/C(C)=[O+]/[PH-]   activation energy 242 ± 2 kJ/mol   ΔE = 60 ± 2 kJ/mol
  C/C=C(\C)OP   activation energy 292 ± 2 kJ/mol   ΔE = -42 ± 2 kJ/mol
  C=C1CC1.OP   activation energy 299 ± 2 kJ/mol   ΔE = 113 ± 2 kJ/mol